Calculated reactions, lowest barriers found (gas phase, electronic energies; reactants and products apart; ±0.6 kcal/mol)

CCO.CSCN=C=N
→ CCO/C(N)=N/CSC: energy change -29 kcal/mol, barrier 31 kcal/mol
→ CCO/C(N)=N\CSC: energy change -21 kcal/mol, barrier 37 kcal/mol
→ CCN=C=NCSC.O: energy change -5 kcal/mol, barrier 68 kcal/mol
→ CSC/N=C(/N)C(C)O: energy change -24 kcal/mol, barrier 91 kcal/mol
CCO.N=C=NC[SiH3]
→ CCOC(=N)NC[SiH3]: energy change -25 kcal/mol, barrier 33 kcal/mol
→ CCO[SiH2]CN=C=N.[H][H]: energy change -20 kcal/mol, barrier 34 kcal/mol
→ CCO/C(N)=N\C[SiH3]: energy change -23 kcal/mol, barrier 37 kcal/mol
→ CCO.N#CNC[SiH3]: energy change -3 kcal/mol, barrier 40 kcal/mol
→ N=C(CCO)NC[SiH3]: energy change -24 kcal/mol, barrier 74 kcal/mol
CCO.N=C=NCCCl
→ CCOC(=N)NCCCl: energy change -26 kcal/mol, barrier 34 kcal/mol
→ CCO/C(N)=N\CCCl: energy change -22 kcal/mol, barrier 36 kcal/mol
CCO.C[Si](C)(C)CN=C=N
→ CCOC(=N)NC[Si](C)(C)C: energy change -26 kcal/mol, barrier 36 kcal/mol
→ CCO/C(N)=N\C[Si](C)(C)C: energy change -22 kcal/mol, barrier 37 kcal/mol